Addition, calculated (gas phase, no zero-point energy; relative to separate molecules; closed-shell steps only)

barrier, reaction energy in kcal/mol
- N#Cc1ccc(CO)cc1.O=[O+][O-] → N#Cc1ccc(CO)cc1OOO: 35.8 ± 2.2, -43.8 ± 0.9
- COC(=O)CO.Nc1ccccc1 → CO[C@](O)(CO)[C@@H]1C=CC=CC1=N: 48.8 ± 0.9, 30.6 ± 0.9
- C=C/C=C\OC.OCO → C/C=C\C(OC)OCO: 50.0 ± 0.4, -15.7 ± 0.4
- C/C=C/CC=O.C/N=C(\S)Cl → C=NC(S)(Cl)OCC/C=C/C: 44.6 ± 0.8, -2.6 ± 0.8
- Br.O=C(O)CO → OCC(O)(O)Br: 25.5 ± 0.4, 4.7 ± 0.5
- CC(=O)NCO.CS → CSC(C)(O)NCO: 33.4 ± 0.6, 5.6 ± 0.6
- BO.OCc1ccncc1 → OBC1C=NCC=C1CO: 37.6 ± 0.7, -4.4 ± 0.7
- C1=CCC=C1.OCO → OC(O)C1C=CCC1: 55.7 ± 0.3, -24.6 ± 0.3
- NCO.c1c[nH]cn1 → NCOC1NC=CN1: 41.6 ± 0.6, 11.4 ± 0.6
- C=CO.OCCF → CC(O)OCCF: 47.0 ± 0.5, -21.5 ± 0.5